Loss of hydrogen fluoride, calculated (electronic energies, gas phase; products apart; closed-shell steps only; machine-learned potential, ±0.6 kcal/mol)

barrier, reaction energy in kcal/mol
CN1CONC1(C)F>>CC1=NOCN1C.F  23.0  0.5
CC(C)(C)C(Cl)CF>>C=C(Cl)C(C)(C)C.F  64.8  10.2
CCC([SiH3])=C=C(C)F>>C=C=C=C([SiH3])CC.F  69.1  20.4
CC(=O)OC(Cl)CF>>C=C(Cl)OC(C)=O.F  72.8  15.6
CC(Cl)C(F)F>>C/C(Cl)=C/F.F  73.0  21.5
CC(Cl)C(F)(F)F>>CC(Cl)=C(F)F.F  78.8  31.9